Calculated reactions (gas phase, electronic energies)

Start: S[C@@H]1CC[C@@H]1c1ccncc1

| product | barrier (kcal/mol) |
|---|---|
| S=CCC/C=C1/C=CN=CC1 | 43.5 ± 0.8 |
| S=CCC/C=C1\C=CN=CC1 | 45.5 ± 0.8 |
| c1cc(C2CC[CH-][SH+]2)ccn1 | 49.9 ± 2.1 |
| S=CCCCc1ccncc1 | 66.2 ± 0.8 |

Start: N#CC1C=CC1(F)F

| product | barrier (kcal/mol) |
|---|---|
| N#C/C=C\C=C(F)F | 40.4 ± 0.6 |
| N#C[C@@]12C[C@@H]1C2(F)F | 85.4 ± 2.1 |
| N#CC(F)C1(F)C=C1 | 101.8 ± 0.6 |

Start: C=C(C)C(C)=C=C=S

| product | barrier (kcal/mol) |
|---|---|
| CC1=C(C)C(=C=S)C1 | 36.4 ± 0.6 |
| CC1=C(C)CSC#C1 | 40.5 ± 0.6 |
| C=C=C.CC#CC=S | 79.8 ± 0.6 |
| C#CC.CC#CC=S | 80.6 ± 0.6 |